Computed reactions, easiest found (gas phase, no zero-point energy; relative to separate molecules; products apart, ions in contact; closed-shell steps only; machine-learned potential)

From C1NSNCS1.COC(=S)CO

| product | barrier (kcal/mol) | reaction energy (kcal/mol) | kind |
|---|---|---|---|
| CO.OCC(=S)N1CSCNS1 | 42.9 ± 0.8 | +5.8 ± 0.8 |  |
| CO[C-](CO)[SH+]N1CSCNS1 | 61.0 ± 0.9 | +48.9 ± 0.9 | addition |
| C.C1=[NH+]SNCS1.O=C([S-])CO | 75.4 ± 0.8 | +23.6 ± 0.8 | loss of methane |

From CO[C@]1(O)C[C@H]1C1=CCC1

| product | barrier (kcal/mol) | reaction energy (kcal/mol) | kind |
|---|---|---|---|
| COC(=O)CC=C1CCC1 | 24.4 ± 0.4 | -36.8 ± 0.4 |  |
| C=CC(=C)[C@@H]1C[C@@]1(O)OC | 36.4 ± 0.4 | -7.1 ± 0.4 | ring opening |
| CO.O=C1CC1C1=CCC1 | 50.6 ± 0.4 | +24.8 ± 0.4 | loss of methanol |

From O=C1CC2=C(C1=S)C(Cl)C2

| product | barrier (kcal/mol) | reaction energy (kcal/mol) | kind |
|---|---|---|---|
| C=C1CC(=O)C(=S)/C1=C\Cl | 29.5 ± 0.7 | -12.2 ± 0.7 | ring opening |
| O=C1CC2=CC(Cl)C2=C1S | 64.4 ± 0.7 | +2.1 ± 0.7 | [1,5] hydrogen shift |
| Cl.O=C1CC2=CC=C2C1=S | 69.8 ± 0.7 | +56.0 ± 2.1 | loss of hydrogen chloride |
| O=C1C=C2CC(Cl)C2=C1S | 70.0 ± 0.7 | +4.3 ± 0.7 | [1,5] hydrogen shift |
| O=C/C=C1/CC(Cl)C1=C=S | 73.4 ± 2.1 | +8.0 ± 0.7 |  |
| OC1=CC2=C(C1=S)C(Cl)C2 | 76.4 ± 0.7 | +10.5 ± 0.7 | [1,3] hydrogen shift |

From C=C1CC1(N)CC(=O)SC

| product | barrier (kcal/mol) | reaction energy (kcal/mol) | kind |
|---|---|---|---|
| C=CC/C(N)=C/C(=O)SC | 64.0 ± 0.7 | -32.2 ± 0.7 |  |
| CS[C@]1(O)CC2=C[C@@]2(N)C1 | 69.3 ± 0.7 | +32.1 ± 0.7 |  |
| CS[C@H]1C[C@]2(N)C=C2CO1 | 75.5 ± 0.7 | +33.2 ± 0.7 |  |
| C=C(O)SC.C=C1CC1=N | 80.0 ± 2.1 | +52.0 ± 0.7 |  |
| CSC(=O)C[C@]12C[C@@]1(C)N2 | 90.8 ± 0.7 | +14.3 ± 0.7 |  |

From C=CC([SiH3])(N[SiH3])C(C)C

| product | barrier (kcal/mol) | reaction energy (kcal/mol) | kind |
|---|---|---|---|
| CC(C)[C@]1(N[SiH3])[SiH2][C@H]1C | 52.1 ± 0.6 | +4.4 ± 0.7 |  |
| CCC([SiH3])([NH+]=[SiH-])C(C)C | 58.5 ± 2.1 | +4.2 ± 0.6 |  |
| C=C.CC(C)/C([SiH3])=N/[SiH3] | 96.2 ± 0.6 | +22.9 ± 0.6 | loss of ethylene |
| C=C/C([SiH3])=N\[SiH3].CCC | 99.0 ± 0.6 | +21.8 ± 0.7 |  |
| C=C/C([SiH3])=N/[SiH3].CCC | 99.6 ± 0.6 | +22.2 ± 0.6 |  |

From CSCC(C)/C=C/N

| product | barrier (kcal/mol) | reaction energy (kcal/mol) | kind |
|---|---|---|---|
| CSCC(C)CC=N | 67.4 ± 0.6 | -2.3 ± 0.6 | [1,3] hydrogen shift |
| CSCC(C)/[C-]=C/[NH3+] | 74.6 ± 0.6 | +70.5 ± 0.6 | [1,3] hydrogen shift |
| C=C(C)/C=C/N.CS | 74.8 ± 0.6 | +16.7 ± 0.6 | loss of methanethiol |
| C/C=C\C(C)N.C=S | 81.2 ± 2.1 | +29.4 ± 0.6 |  |